Dissociation, calculated barrier (electronic energies, gas phase; closed-shell steps only)

barrier in kcal/mol
CC([O-])(O)COc1ccccc1 | CC(=O)COc1ccccc1.[OH-] | 23.5 ± 0.5
COC(=O)CC(C)([O-])O | C=C([O-])OC.CC(=O)O | 9.2 ± 0.4
CC([O-])(O)Cc1ccc(Cl)cc1 | CC(=O)O.[CH2-]c1ccc(Cl)cc1 | 15.9 ± 0.9
CC#CCC(C)([O-])O | C=C=[C-]C.CC(=O)O | 21.1 ± 0.3
NNC(O)=C=O | NN[C]O.[C-]#[O+] | 15.3 ± 0.4
CP(C)CC(C)([O-])O | CC(=O)O.[CH2-]P(C)C | 23.7 ± 0.6
CC([O-])(O)Cc1ccc(C(F)(F)F)cc1 | CC(=O)O.[CH2-]c1ccc(C(F)(F)F)cc1 | 12.4 ± 1.1
CC([O-])(O)Cc1ccc(N)cc1 | CC(=O)Cc1ccc(N)cc1.[OH-] | 17.4 ± 0.8
COC(=O)C#CC(C)ON | CC=C=C=C([O-])OC.[NH2+]=O | 49.3 ± 2.1
CC([O-])(O)Cc1cccs1 | CC(=O)O.[CH2-]c1cccs1 | 19.2 ± 0.7